Easiest reactions found, calculated (gas phase, electronic energies; from a machine-learned potential)

From C[C@@H]1C=CC2=CC=C[C@@H]21
→ CC1C=CC2=C1CC=C2: Ea = 121 ± 2 kJ/mol, energy change -7 ± 2 kJ/mol  ([1,5] hydrogen shift)
→ C[C@@H]1C=C[C@@H]2C=CC=C21: Ea = 122 ± 2 kJ/mol, energy change 16 ± 2 kJ/mol  ([1,5] hydrogen shift)

From C#C[C@@H]1C=CC2=CC=C[C@@H]21
→ C#C[C@@H]1C=C[C@@H]2C=CC=C21: Ea = 126 ± 2 kJ/mol, energy change 13 ± 2 kJ/mol  ([1,5] hydrogen shift)

From OB(O)[C@@H]1C=CC2=CC=C[C@H]21
→ OB(O)C1C=CC2=C1CC=C2: Ea = 115 ± 3 kJ/mol, energy change -24 ± 3 kJ/mol  ([1,5] hydrogen shift)
→ OB(O)[C@@H]1C=C[C@H]2C=CC=C21: Ea = 127 ± 3 kJ/mol, energy change 14 ± 3 kJ/mol  ([1,5] hydrogen shift)
→ OB(O)C1=CC=C2CC=CC21: Ea = 288 ± 3 kJ/mol, energy change -16 ± 3 kJ/mol  ([1,5] hydrogen shift)
→ OB(O)[C@@H]1[C@@H]2C=C3C=C[C@@H]2[C@H]31: Ea = 306 ± 4 kJ/mol, energy change 301 ± 3 kJ/mol  (ring closure (ring of 4))

From C1=C[C@@H]2C(=C1)C=C[C@@H]2C1CCC1
→ C1=C[C@@H]2C=C[C@H](C3CCC3)C2=C1: Ea = 117 ± 2 kJ/mol, energy change 13 ± 2 kJ/mol  ([1,5] hydrogen shift)
→ C1=C[C@]23C=C[C@H]([C@H]4CC[C@H]42)[C@@H]3C1: Ea = 205 ± 9 kJ/mol, energy change 21 ± 2 kJ/mol
→ C1=CC2=CCC(C3CCC3)C2=C1: Ea = 334 ± 2 kJ/mol, energy change -25 ± 2 kJ/mol  ([1,7] hydrogen shift)

From FC[C@@H]1C=CC2=CC=C[C@@H]21
→ FC[C@@H]1C=C[C@@H]2C=CC=C21: Ea = 123 ± 3 kJ/mol, energy change 17 ± 3 kJ/mol  ([1,5] hydrogen shift)
→ F[C@H]1[C@@H]2C=C3C=CC[C@@H]3[C@H]12: Ea = 212 ± 3 kJ/mol, energy change 42 ± 3 kJ/mol
→ FCC1CC=C2C=CC=C21: Ea = 339 ± 3 kJ/mol, energy change -23 ± 3 kJ/mol  ([1,7] hydrogen shift)

From FC(F)(F)O[C@@H]1C=CC2=CC=C[C@@H]21
→ FC(F)(F)O[C@@H]1C=C[C@@H]2C=CC=C21: Ea = 128 ± 4 kJ/mol, energy change 13 ± 4 kJ/mol  ([1,5] hydrogen shift)
→ FC(F)(F)OC1C=CC2=C1CC=C2: Ea = 128 ± 4 kJ/mol, energy change 1 ± 4 kJ/mol  ([1,5] hydrogen shift)
→ FC(F)(F)OC1CC=C2C=CC=C21: Ea = 335 ± 4 kJ/mol, energy change -23 ± 4 kJ/mol  ([1,7] hydrogen shift)

From C=CC[C@@H]1C=CC2=CC=C[C@@H]21
→ C=CC[C@@H]1C=C[C@@H]2C=CC=C21: Ea = 124 ± 2 kJ/mol, energy change 16 ± 2 kJ/mol  ([1,5] hydrogen shift)
→ C=C/C=C/C=C\C1=CCC=C1: Ea = 235 ± 2 kJ/mol, energy change 11 ± 2 kJ/mol

From CC(=O)C[C@@H]1C=CC2=CC=C[C@@H]21
→ CC(=O)CC1C=CC2=C1CC=C2: Ea = 124 ± 2 kJ/mol, energy change -6 ± 2 kJ/mol  ([1,5] hydrogen shift)
→ CC(=O)C[C@@H]1C=C[C@@H]2C=CC=C21: Ea = 125 ± 2 kJ/mol, energy change 20 ± 2 kJ/mol  ([1,5] hydrogen shift)
→ CC(=O)[C@H]1[C@@H]2C=C3C=CC[C@@H]3[C@@H]21: Ea = 203 ± 3 kJ/mol, energy change 23 ± 2 kJ/mol